Computed activation energies (gas phase, electronic energies; closed-shell steps only; machine-learned potential)

Reactions of C=C1B(O)SCC1(N)O

| product | barrier (kcal/mol) | kind |
|---|---|---|
| C=C(B(O)O)C1(N)CS1 | 25.6 ± 0.6 |  |
| C=C1B(O)SCC1=O.N | 37.3 ± 0.6 | loss of ammonia |
| C=C1B(O)SCC1=N.O | 52.4 ± 0.6 | loss of water |
| C[C@]12O[C@@]1(N)CSB2O | 66.1 ± 0.7 |  |
| C=C(B(O)SC)C(N)=O | 68.3 ± 0.7 |  |
| C[C@]12N[C@@]1(O)CSB2O | 71.4 ± 0.7 |  |

* * *

Reactions of C#C/C(N=C)=C(/F)C(C)C

| product | barrier (kcal/mol) | kind |
|---|---|---|
| C#N.C=C=C=C(F)C(C)C | 49.2 ± 0.7 | loss of hydrogen cyanide |
| C#C[C-]([N+]#C)C(F)C(C)C | 61.2 ± 0.7 | [1,4] hydrogen shift |
| C=C=C(N=C)[C@]1(F)C[C@@H]1C | 66.6 ± 2.1 |  |
| C#C[C@]1(N=C)C[C@@H](C)[C@@H]1F | 79.2 ± 2.1 |  |

* * *

Reactions of CC(C)/C(F)=C1\CN1

| product | barrier (kcal/mol) | kind |
|---|---|---|
| CC(C)C1(F)CC1=N | 35.0 ± 2.1 | [1,3] shift of a group |
| CC(C)[C@]1(F)[C@@H]2CN21 | 66.7 ± 0.6 |  |
| CC(C)=C=C1CN1.F | 72.8 ± 0.6 | loss of hydrogen fluoride |

* * *

Reactions of C=C(CC)C1=C(C(C)(C)Br)N1

| product | barrier (kcal/mol) | kind |
|---|---|---|
| Br.C=C(CC)C1=NC1=C(C)C | 18.3 ± 0.8 | loss of hydrogen bromide |
| CC/C(CBr)=C1\NC1=C(C)C | 27.1 ± 0.8 | [1,5] shift of a group |
| CC/C(C)=C1N=C/1C(C)(C)Br | 40.9 ± 0.8 | [1,5] hydrogen shift |

* * *

Reactions of CCS[C@H]1C[C@H]1O

| product | barrier (kcal/mol) | kind |
|---|---|---|
| CCSCCC=O | 59.9 ± 2.1 |  |
| CCSC(C)C=O | 64.8 ± 2.1 |  |

* * *

Reactions of CC(N)(C=O)OCO

| product | barrier (kcal/mol) | kind |
|---|---|---|
| C/C(N)=C/O.O=CO | 46.6 ± 0.6 | loss of formic acid |
| C=O.CC(N)(O)C=O | 49.8 ± 0.6 | loss of formaldehyde |
| C[C@]1(N)OCO[C@H]1O | 64.1 ± 0.6 |  |
| CC(=N)OCO.[C-]#[O+].[H][H] | 73.3 ± 0.6 |  |

* * *

Reactions of CNN(C)C=C(C)C

| product | barrier (kcal/mol) | kind |
|---|---|---|
| C/N=C/C(C)C.C=N | 35.5 ± 0.6 |  |
| C/N=C\C(C)C.C=N | 45.9 ± 0.7 |  |

* * *

Reactions of C[C@]1(C(=O)O)C[C@@H](O)O1

| product | barrier (kcal/mol) | kind |
|---|---|---|
| CC(O)(CC=O)C(=O)O | 44.3 ± 0.4 |  |
| C[C@@]12C[C@@H](OC1(O)O)O2 | 52.1 ± 0.4 |  |
| C=C(C)C(=O)O.O=CO | 52.9 ± 0.4 | retro-[2+2] cycloaddition |
| C=CO.CC(=O)C(=O)O | 59.1 ± 0.4 | retro-[2+2] cycloaddition |
| C=C(CC(O)O)C(=O)O | 67.3 ± 0.4 |  |
| CC1(C(=O)O)C=CO1.O | 74.2 ± 0.4 | loss of water |
| CC(O)(/C=C/O)C(=O)O | 88.1 ± 0.4 |  |

* * *

Reactions of C/C=C/N(N)CCCC

| product | barrier (kcal/mol) | kind |
|---|---|---|
| C=CCC.CC/C=N/N | 57.2 ± 0.6 |  |
| C/C=C/N(N)CC.C=C | 97.8 ± 2.1 | loss of ethylene |

* * *

Reactions of C=C1[BH-]2[SH+]C2C(=C)C1=C

| product | barrier (kcal/mol) | kind |
|---|---|---|
| C=C1CB(S)C(=C)C1=C | 32.4 ± 0.6 |  |
| C=C1[BH-]2C3C(=C)C1(C)[S+]23 | 32.6 ± 0.7 |  |
| C=C1C(=C)C2(C)[BH-]3C1[S+]32 | 41.4 ± 0.6 |  |
| C=C1[BH-]2C3[S+]2C3(C)C1=C | 45.4 ± 0.6 |  |
| C=C1C2=C(CC2)[BH-]2[SH+]C21 | 50.1 ± 0.6 | ring closure (ring of 4) |
| C=C1[BH-]2[SH+]C2C2=C1CC2 | 51.4 ± 0.6 | ring closure (ring of 4) |

* * *

Reactions of C=C1CNNS1

| product | barrier (kcal/mol) | kind |
|---|---|---|
| CC(=S)CN=N | 50.0 ± 0.5 |  |
| N=N.S=C1CC1 | 64.1 ± 0.6 |  |
| C=C(C)SN=N | 68.9 ± 2.0 |  |

* * *

Reactions of CC1(C)C(=O)NCC1(O)[SiH3]

| product | barrier (kcal/mol) | kind |
|---|---|---|
| CC1(C)C(=O)NCC1[SiH2]O | 49.9 ± 0.7 |  |
| CC1(C)C(O)=NCC1(O)[SiH3] | 52.0 ± 0.7 | [1,3] hydrogen shift |
| CC1(C)C(=O)OC1([SiH3])CN | 52.5 ± 0.7 |  |
| CC(C)=C(O)NCC(=O)[SiH3] | 57.5 ± 0.7 |  |
| CC1(C)C(=O)NC=C1[SiH3].O | 63.8 ± 0.7 | loss of water |
| CC(C)(C=O)C1(O)CN[SiH2]1 | 67.4 ± 0.7 |  |
| CC(C)C(=O)NCC(=O)[SiH3] | 88.4 ± 0.7 |  |
| CC(C)C(O)([SiH3])CN=C=O | 101.9 ± 0.7 |  |